Lowest calculated barriers found (gas phase, no zero-point energy; products apart; closed-shell steps only; from a machine-learned potential)

COCCC(CN)CO
- C=C(CN)CCOC.O: barrier 73 ± 1 kcal/mol; ΔE 10 ± 1 kcal/mol
- C=O.COCCCCN: barrier 84 ± 1 kcal/mol; ΔE 19 ± 1 kcal/mol
- COCCC(O)CCN: barrier 100 ± 1 kcal/mol; ΔE -6 ± 1 kcal/mol
- C=N.COCCCCO: barrier 106 ± 1 kcal/mol; ΔE 19 ± 1 kcal/mol
C=C1CC=CC1Cl
- C=C1C=CC=C1.Cl: barrier 39 ± 1 kcal/mol; ΔE 10 ± 1 kcal/mol
- Cl[C@@H]1C=C[C@H]2C[C@@H]12: barrier 69 ± 2 kcal/mol; ΔE 5 ± 1 kcal/mol
- CC1=C(Cl)C=CC1: barrier 101 ± 2 kcal/mol; ΔE -7 ± 1 kcal/mol
- CC1=CC=CC1Cl: barrier 102 ± 2 kcal/mol; ΔE -4 ± 1 kcal/mol
CSC(Br)(C=O)C(C)=O
- C/C(O)=C(\Br)C=O.C=S: barrier 45 ± 1 kcal/mol; ΔE 23 ± 1 kcal/mol
- C=S.CC(=O)/C(Br)=C\O: barrier 48 ± 1 kcal/mol; ΔE 22 ± 1 kcal/mol
- C=C1O[C@@H](O)[C@@]1(Br)SC: barrier 65 ± 1 kcal/mol; ΔE 18 ± 1 kcal/mol
- CC(=O)C(C)(C=O)SBr: barrier 68 ± 1 kcal/mol; ΔE -5 ± 1 kcal/mol
- C=C(O)C(Br)(C=O)SC: barrier 71 ± 1 kcal/mol; ΔE 11 ± 1 kcal/mol
CC1ON(C)CC1=S
- C=NCC(=S)C(C)O: barrier 58 ± 1 kcal/mol; ΔE -23 ± 1 kcal/mol
- C=NC.CC1OC1=S: barrier 59 ± 1 kcal/mol; ΔE 10 ± 1 kcal/mol
- C/N=C/C(=S)C(C)O: barrier 65 ± 1 kcal/mol; ΔE -29 ± 1 kcal/mol
- C/N=C\C(=S)C(C)O: barrier 68 ± 1 kcal/mol; ΔE -18 ± 1 kcal/mol
- C=CC(=S)CN(C)O: barrier 72 ± 1 kcal/mol; ΔE 13 ± 1 kcal/mol
C[C@@H](CO)[C@@H]1CO1
- C[C@H]1COC[C@@H]1O: barrier 59 ± 1 kcal/mol; ΔE -19 ± 1 kcal/mol
- CC(CO)CC=O: barrier 61 ± 2 kcal/mol; ΔE -22 ± 1 kcal/mol
- CC(=O)C(C)CO: barrier 62 ± 2 kcal/mol; ΔE -29 ± 1 kcal/mol
- C/C(=C/CO)CO: barrier 66 ± 1 kcal/mol; ΔE -9 ± 1 kcal/mol
- C=C(C)C1CO1.O: barrier 72 ± 1 kcal/mol; ΔE 12 ± 1 kcal/mol
- OC[C@@H]1C[C@H]1CO: barrier 74 ± 1 kcal/mol; ΔE -2 ± 1 kcal/mol
C/N=C1/NC=NCN1C
- CNC1=NC=NCN1C: barrier 38 ± 1 kcal/mol; ΔE -5 ± 1 kcal/mol
CC(C)(C)CCCO
- C=CCC(C)(C)C.O: barrier 71 ± 1 kcal/mol; ΔE 11 ± 1 kcal/mol
- C=O.CCC(C)(C)C: barrier 92 ± 1 kcal/mol; ΔE 18 ± 1 kcal/mol
- C=C(C)C.CCCO: barrier 93 ± 2 kcal/mol; ΔE 22 ± 1 kcal/mol
- C.CC(C)=CCCO: barrier 94 ± 2 kcal/mol; ΔE 18 ± 1 kcal/mol
- CC(C)(C)C/C=C\O.[H][H]: barrier 110 ± 1 kcal/mol; ΔE 31 ± 1 kcal/mol
C[C@@]1(ON)NCC(=O)[C@@H]1P
- CC1=NCC(=O)C1P.NO: barrier 47 ± 1 kcal/mol; ΔE 12 ± 1 kcal/mol
- C[C@@]1(ON)NC[C@]2(O)P[C@H]12: barrier 51 ± 1 kcal/mol; ΔE 14 ± 1 kcal/mol
- CC(C=P)(NCC=O)ON: barrier 67 ± 1 kcal/mol; ΔE 26 ± 1 kcal/mol
- CC1(ON)NCC(O)=C1P: barrier 77 ± 1 kcal/mol; ΔE 7 ± 1 kcal/mol
- C[C@]1(ON)[C@@H](P)[C@]2(O)CN21: barrier 89 ± 1 kcal/mol; ΔE 44 ± 1 kcal/mol